Computed reactions, easiest found (gas phase, electronic energies; reactants and products apart; ±0.03 eV)

**C/C(CCN)=C(\O)Cl**

| product | reaction energy (eV) | barrier (eV) | kind |
|---|---|---|---|
| CC(=C=O)CCN.Cl | 0.49 | 1.98 | loss of hydrogen chloride |

* * *

**CNCC(C)=O.N/N=C1/CCC1=O**

| product | reaction energy (eV) | barrier (eV) | kind |
|---|---|---|---|
| CC(=O)CN(C)C(=O)CC/C=N/N | -1.69 | 1.83 |  |